Computed reactions, easiest found (electronic energies, gas phase; reactants and products apart; closed-shell steps only)

reaction, barrier, reaction energy (kcal/mol)
CC/C(C)=C(/S)SC >> CC/C(C)=C(/[S-])[SH+]C  37 ± 1  34 ± 1
CC/C(C)=C(/S)SC >> CCC(C)C(=S)SC  48 ± 1  -11 ± 1
CC/C(C)=C(/S)SC >> C.C/C=C(\C)C(=S)S  68 ± 1  10 ± 1
CC/C(C)=C(/S)SC >> CC[C@@]1(C)S[C@]1(C)S  70 ± 2  -3 ± 1
CC/C(C)=C(/S)SC >> C.C/C=C(/C)C(=S)S  71 ± 1  11 ± 1
CC1CCN(C(=O)O)O1 >> CC1CCNO1.O=C=O  36 ± 1  0 ± 1
CC1CCN(C(=O)O)O1 >> CC(=O)CCN=C(O)O  61 ± 1  -22 ± 1
CC1CCN(C(=O)O)O1 >> C=CCCN(O)C(=O)O  67 ± 1  12 ± 1
CC1CCN(C(=O)O)O1 >> C/C=C\CN(O)C(=O)O  76 ± 2  12 ± 1
CC1CCN(C(=O)O)O1 >> O.O=C1CC2CCN1O2  91 ± 1  22 ± 1
CC1CCN(C(=O)O)O1 >> CC(=O)CCNC(=O)O  95 ± 2  -46 ± 1
CC#CC1(OC)CS1 >> C=C=C=C(CS)OC  46 ± 1  8 ± 1
CC#CC1(OC)CS1 >> C=O.CC=C=C1CS1  56 ± 1  20 ± 1
CC#CC1(OC)CS1 >> CC1COC2=C1SC2  67 ± 1  -14 ± 1
CC#CC1(OC)CS1 >> CC=C=C(C=S)OC  78 ± 1  -1 ± 1
CC[C@@H](S)[C@](N)(F)OC >> CCC(S)C(=N)OC.F  36 ± 1  10 ± 1
CC[C@@H](S)[C@](N)(F)OC >> CCC(S)C(=N)F.CO  63 ± 1  20 ± 1
CC[C@@H](S)[C@](N)(F)OC >> CC/C(S)=C(\N)F.CO  72 ± 1  29 ± 1
CC[C@@H](S)[C@](N)(F)OC >> CC[C@H](OC)[C@@](N)(F)S  78 ± 1  9 ± 1
C[C@@H]1N(CF)[C@@]1(N)Br >> Br.CC1C(=N)N1CF  22 ± 1  22 ± 1
C[C@@H]1N(CF)[C@@]1(N)Br >> CC(NCF)C(=N)Br  34 ± 1  -21 ± 1
C[C@@H]1N(CF)[C@@]1(N)Br >> CC(Br)/C(N)=N\CF  34 ± 1  -26 ± 1
C[C@@H]1N(CF)[C@@]1(N)Br >> C=CC(N)(Br)NCF  66 ± 1  -13 ± 1
C[C@@H]1CN=C(Cl)[C@H](Br)N1N >> Br.CC1C=NC(Cl)=CN1N  31 ± 1  23 ± 1
C[C@@H]1CN=C(Cl)[C@H](Br)N1N >> C/C=N/N.C=N/C(Cl)=C/Br  60 ± 1  37 ± 1
C[C@@H]1CN=C(Cl)[C@H](Br)N1N >> CC1C[N-]C(Cl)=C(Br)N1[NH3+]  62 ± 1  57 ± 1
C1CC2=C(O1)S2.C[SiH2]C(N)=S >> C[SiH2][C-]1[NH2+][C@@]23OCC[C@]2(S1)S3  -4 ± 1  -29 ± 1
BO[C@@H](C)C(C)(C)[C@H](C)O >> BO.C=CC(C)(C)C(C)O  64 ± 1  17 ± 1
BO[C@@H](C)C(C)(C)[C@H](C)O >> BO.C[C@H](O)[C@@]1(C)C[C@H]1C  86 ± 1  22 ± 1
BO[C@@H](C)C(C)(C)[C@H](C)O >> BOC(C)C(C)(C)C=O.C  92 ± 1  12 ± 1
BO[C@@H](C)C(C)(C)[C@H](C)O >> BOC(C)C(C)C.CC=O  92 ± 1  14 ± 1
CCC(C=C=O)CC >> CC[C@@H]1[C@H](C)[C@@H]1C=O  61 ± 1  5 ± 1
CCC(C=C=O)CC >> CCC1CCC(=O)C1  66 ± 1  -23 ± 1
CCC(C=C=O)CC >> C=C.CC/C=C\C=O  68 ± 1  25 ± 1
CCC(C=C=O)CC >> CC[C@@H]1CC[C@@H]1C=O  72 ± 2  4 ± 1
CCC(C=C=O)CC >> C#CO.C/C=C\CC  73 ± 1  56 ± 1
CCC(C=C=O)CC >> CC/C=C/C(=O)CC  82 ± 1  -8 ± 1
CCC(C=C=O)CC >> CCC(C#CO)CC  91 ± 1  30 ± 1
CC/C(N)=C(\Br)C(=O)CN >> CCC(=N)/C(Br)=C(\O)CN  9 ± 1  8 ± 1
CC/C(N)=C(\Br)C(=O)CN >> NC/C(O)=C(\Br)C1(N)CC1  63 ± 1  28 ± 1
CC/C(N)=C(\Br)C(=O)CN >> CC/C(N)=C(\Br)C1(O)CN1  64 ± 1  29 ± 1
CC/C(N)=C(\Br)C(=O)CN >> CCC(=N)C(Br)/C(O)=C/N  68 ± 1  9 ± 1
CC/C(N)=C(\Br)C(=O)CN >> C=N.CC/C(N)=C(\Br)C=O  108 ± 1  27 ± 1
C[C@@H]1CNC[C@H]1CS[C@@H](C)S >> C=CS.C[C@@H]1CNC[C@H]1CS  68 ± 2  24 ± 1
C[C@@H]1CNC[C@H]1CS[C@@H](C)S >> CNC[C@@H](C)/C=C/S[C@@H](C)S  86 ± 2  17 ± 1
C=CC1=C(CBr)C1NO >> C=C1/C(=C\CBr)C1NO  33 ± 1  2 ± 1
C=CC1=C(CBr)C1NO >> N=CC(=C=CCO)CBr  43 ± 2  -50 ± 1
C=CC1=C(CBr)C1NO >> C/C=C1\C(=C/Br)C1NO  49 ± 1  0 ± 1
C=CC1=C(CBr)C1NO >> Br.C=C=C1C(=C)C1NO  55 ± 1  34 ± 1
C=CC1=C(CBr)C1NO >> C=CC1=C(CBr)C1=N.O  71 ± 1  -26 ± 1
C=CC1=C(CBr)C1NO >> C/C=C1C(CBr)=C/1NO  72 ± 1  6 ± 1